[R]C[Si](C)(C)Cl with hydrogen cyanide (addition): calculated barriers against R (electronic energies, gas phase; relative to separate molecules; closed-shell steps only; lowest routes found; machine-learned potential, ±0.7 kcal/mol)

R = carbamoyl: C#N.C[Si](C)(Cl)CC(N)=O → C[Si](C)(Cl)C(C=N)C(N)=O

barrier, reaction energy (kcal/mol)
R = carbamoyl, 85.0, -11.8
R = bromo, 89.8, -9.1
R = dimethylamino, 90.2, -8.5
R = difluoromethyl, 91.0, -6.6
R = tert-butyl, 92.5, -7.0